Calculated reactions, lowest barriers found (gas phase, electronic energies; reactants and products apart; closed-shell steps only)

Start: C=C=C1C2=CON12.COC([SiH3])Cl
1. C=C([SiH2]C(Cl)OC)C1=C2CON21; activation energy 21.2 ± 0.8 kcal/mol, ΔE = -45.3 ± 0.9 kcal/mol


Start: C/C=C(/Cl)NF.C1N=C1N1NS1
1. C[C@H](/C(Cl)=N/F)[C@]1(N2NS2)CN1; activation energy 17.4 ± 0.9 kcal/mol, ΔE = -47.2 ± 0.8 kcal/mol
2. C=C[C@](Cl)(NF)[C@@]1(N2NS2)CN1; activation energy 30.0 ± 0.9 kcal/mol, ΔE = -32.2 ± 0.8 kcal/mol


Start: FN1OC=C1Br
1. O=C/C(Br)=N/F; activation energy 8.8 ± 0.4 kcal/mol, ΔE = -62.1 ± 0.4 kcal/mol
2. FC1ON=C1Br; activation energy 40.1 ± 0.4 kcal/mol, ΔE = -55.0 ± 0.4 kcal/mol


Start: NC1CSCO1.OC(=S)C1CN1
1. O[C@H](SN[C@@H]1CSCO1)[C@H]1CN1; activation energy 68.0 ± 0.8 kcal/mol, ΔE = 5.0 ± 0.8 kcal/mol


Start: COS[C@H](O)[C@]1(C)C[C@@H]1S
1. COSC(O)C(C)(C)C=S; activation energy 55.7 ± 0.7 kcal/mol, ΔE = -7.2 ± 0.7 kcal/mol
2. CO.C[C@@]1(C(O)=S)C[C@@H]1S; activation energy 56.3 ± 0.7 kcal/mol, ΔE = -8.7 ± 0.7 kcal/mol


Start: C=CC(C)(Cl)BCO
1. C/C(Cl)=C/CBCO; activation energy 4.2 ± 0.6 kcal/mol, ΔE = -4.8 ± 0.6 kcal/mol
2. C[C@H]1OCB[C@@]1(C)Cl; activation energy 57.7 ± 0.6 kcal/mol, ΔE = -10.3 ± 0.6 kcal/mol


Start: CC(=O)N1COCO1
1. C=C(O)N1COCO1; activation energy 69.9 ± 0.6 kcal/mol, ΔE = 21.5 ± 0.6 kcal/mol
2. C1NOCO1.C=C=O; activation energy 73.8 ± 0.6 kcal/mol, ΔE = 35.9 ± 0.6 kcal/mol
3. CN1COCOC1=O; activation energy 79.2 ± 0.6 kcal/mol, ΔE = -41.1 ± 0.6 kcal/mol


Start: CC/C(=N\C)C(C)Cl
1. C=C/C(CC)=N/C.Cl; activation energy 54.4 ± 0.6 kcal/mol, ΔE = 18.3 ± 0.6 kcal/mol
2. CC/C(NC)=C(/C)Cl; activation energy 62.1 ± 0.6 kcal/mol, ΔE = 4.9 ± 0.6 kcal/mol
3. C=N/C(=C/C)CC.Cl; activation energy 62.2 ± 0.6 kcal/mol, ΔE = 19.4 ± 0.6 kcal/mol
4. C=N/C(=C\C)CC.Cl; activation energy 64.0 ± 0.6 kcal/mol, ΔE = 19.3 ± 0.6 kcal/mol
5. [CH2-]/[NH+]=C(\CC)C(C)Cl; activation energy 69.5 ± 0.6 kcal/mol, ΔE = 29.0 ± 0.6 kcal/mol
6. CC/C(CCCl)=N\C; activation energy 72.2 ± 0.6 kcal/mol, ΔE = 1.4 ± 0.6 kcal/mol
7. C.C=NC(=C)C(C)Cl; activation energy 82.7 ± 0.6 kcal/mol, ΔE = 21.4 ± 0.6 kcal/mol